Isomers, calculated energies in kcal/mol (gas phase, electronic energies; best shapes found)

NC(=O)c1ccc(S)o1 < N=C(O)c1ccc(S)o1 < NC(=O)/C(O)=C/C=C=S < NC(=O)C=C=CC(=O)S
0.0, 11.6 ± 0.6, 17.6 ± 0.7, 20.7 ± 0.6

C/C(=N/O)C(C)F < C/C(=[NH+]/[O-])C(C)F < C=C(NO)C(C)F
0.0, 10.5 ± 0.5, 14.3 ± 0.5

C=NCC(Br)C(N)=O < NC1=C(Br)CNCO1 < [NH-]C1=C(Br)CNC[OH+]1
0.0, 9.7 ± 0.6, 69.9 ± 0.6

C=CC1=CC1C=O < CC#CC1C=CO1 < C#CC1=CC1CO < C=C=C1[C@H]2CO[C@@H]12
0.0, 12.4 ± 0.3, 30.0 ± 0.3, 32.9 ± 0.3

[N-]=[N+]=Cc1ccc(F)o1 < FC1=CC2N=NC=C2O1 < FC1=C[C@@H]2N3N=C[C@@]23O1
0.0, 17.4 ± 0.6, 45.6 ± 0.6

COC(=O)CCF < CO/C(O)=C/CF < CO[C@@]1(O)C[C@H]1F
0.0, 24.3 ± 0.5, 41.0 ± 0.5

COP(=O)(OC)c1ccc(SC)o1 < CO[P+]1(OC)OC(SC)=CC=C1[O-] < COP1(O)(c2ccc(SC)o2)CO1 < COP1(OC)=C=CC(C(=O)SC)O1 < COP1(O)=C2OC(SC)=CC2CO1
0.0, 39.3 ± 0.9, 46.6 ± 0.9, 53.0 ± 0.9, 54.9 ± 0.9

C/C=C1\C=C(N)CC1 < C=CC1=CC(N)CC1 < NC/C=C1\C=CCC1 < C/C=C1/CC[C@@H]2N[C@H]12 < N[C@@H]1CCC2=CC[C@H]21 < C=CC1=[C-]C([NH3+])CC1
0.0, 7.9 ± 0.6, 10.0 ± 0.6, 20.0 ± 0.6, 30.9 ± 0.6, 78.2 ± 0.6

CN1[SiH2][C@@H]2CCO[C@@]21C < C=N[C@@]1(C)OCC[C@H]1[SiH3] < C=NC1(C)OCCC[SiH2]1 < C=C[C@@H]([SiH3])[C@](C)(O)N=C < C/N=C(/C)OC/C=C/[SiH3] < C=N/C(C)=C(/[SiH3])CCO < C=NC(=C)C([SiH3])CCO
0.0, 18.2 ± 0.6, 18.5 ± 0.6, 28.1 ± 0.6, 31.6 ± 0.6, 33.6 ± 0.7, 34.2 ± 0.7

S=C1C=CCO1 < Sc1ccco1 < O=C/C=C\C=S < C=C=CC(=O)S < O=CCC=C=S < O/C=C\C=C=S < O=CC=C=CS
0.0, 0.6 ± 0.4, 16.2 ± 0.4, 19.0 ± 0.4, 20.4 ± 0.4, 23.9 ± 0.4, 29.3 ± 0.4